Calculated reactions, lowest barriers found (gas phase, electronic energies; reactants and products apart; closed-shell steps only; from a machine-learned potential)

# CC#CC(C)(P)C(F)=C=S
  CC(P)=C=C(C)SC#CF   ΔE = 21.8 ± 0.7 kcal/mol   barrier 39.5 ± 0.7 kcal/mol  ([3,3] sigmatropic shift)
  C=C=C1[C@@](C)(P)[C@]1(F)C=S   ΔE = 9.5 ± 0.7 kcal/mol   barrier 61.3 ± 0.8 kcal/mol

# CC/C(C#N)=C(\Cl)CO
  CCC1=C(Cl)COC1=N   ΔE = -9.6 ± 0.6 kcal/mol   barrier 61.9 ± 0.6 kcal/mol
  CCC(=C=N)/C(Cl)=C/O   ΔE = 20.8 ± 0.6 kcal/mol   barrier 64.3 ± 0.6 kcal/mol  ([1,5] hydrogen shift)
  CC[C@@]1(C#N)[C@H](Cl)[C@@H]1O   ΔE = 11.2 ± 0.6 kcal/mol   barrier 67.8 ± 0.6 kcal/mol
  C=C(Cl)C(O)(C#N)CC   ΔE = 3.7 ± 0.6 kcal/mol   barrier 71.8 ± 0.7 kcal/mol  ([1,3] shift of a group)
  CC[C@@H](C#N)[C@]1(Cl)CO1   ΔE = 12.6 ± 0.6 kcal/mol   barrier 74.6 ± 0.6 kcal/mol
  CCC(=C=N)C1(Cl)CO1   ΔE = 37.5 ± 0.6 kcal/mol   barrier 77.2 ± 0.7 kcal/mol
  C=C(Cl)/C(C#N)=C\C.O   ΔE = 12.9 ± 0.6 kcal/mol   barrier 87.8 ± 0.6 kcal/mol  (loss of water)
  C=O.CC/C(C#N)=C\Cl   ΔE = 21.1 ± 0.6 kcal/mol   barrier 94.6 ± 0.7 kcal/mol  (loss of formaldehyde)

# [O-]c1cocc1C1=[N+]=C(Br)C=C1
  O=CC(=O)C1=CC12C=CC(Br)=N2   ΔE = 15.9 ± 2.2 kcal/mol   barrier 48.0 ± 2.2 kcal/mol  ([1,5] shift of a group)

# C/C=C(/F)CC.[C-]#[N+]CC=N
  CCC(F)([C]/N=C\C=N)CC   ΔE = -5.7 ± 0.8 kcal/mol   barrier 39.9 ± 0.8 kcal/mol  (addition)

# C/N=C/C(F)OC
  C=O.CN/C=C/F   ΔE = 24.0 ± 0.5 kcal/mol   barrier 61.4 ± 0.5 kcal/mol  (loss of formaldehyde)
  C[NH+]1[CH-]C(F)OC1   ΔE = 40.8 ± 0.5 kcal/mol   barrier 62.3 ± 2.1 kcal/mol
  CN=C=COC.F   ΔE = 33.0 ± 0.5 kcal/mol   barrier 68.3 ± 0.5 kcal/mol  (loss of hydrogen fluoride)
  CN/C=C(/F)OC   ΔE = 9.2 ± 0.5 kcal/mol   barrier 72.7 ± 0.5 kcal/mol  ([1,3] hydrogen shift)
  C=N/C=C/OC.F   ΔE = 16.2 ± 0.5 kcal/mol   barrier 75.5 ± 0.6 kcal/mol  (loss of hydrogen fluoride)
  C/N=C/C=O.CF   ΔE = 12.4 ± 0.5 kcal/mol   barrier 80.0 ± 0.5 kcal/mol  (loss of fluoromethane)
  C=N/C=C/F.CO   ΔE = 25.3 ± 0.5 kcal/mol   barrier 93.8 ± 0.5 kcal/mol  (loss of methanol)

# CC(O)=C=C1O[C@@H](C)[C@@H]1F
  CC(=O)/C=C1/O[C@@H](C)[C@@H]1F   ΔE = -27.6 ± 0.7 kcal/mol   barrier 38.1 ± 0.7 kcal/mol  ([1,3] hydrogen shift)
  C/C=C/F.CC(O)=C=C=O   ΔE = -1.3 ± 0.7 kcal/mol   barrier 47.7 ± 2.1 kcal/mol  (retro-[2+2] cycloaddition)
  C/C(O)=C1\C(=O)[C@@H](F)[C@@H]1C   ΔE = -33.2 ± 0.7 kcal/mol   barrier 55.0 ± 2.1 kcal/mol  ([1,3] shift of a group)
  C=C(O)C#C[C@@H](F)[C@H](C)O   ΔE = -4.9 ± 0.7 kcal/mol   barrier 55.7 ± 0.7 kcal/mol

# C=C(C)C(O)(CCC)CSN
  CCCC1(O)CSNC1(C)C   ΔE = -15.6 ± 0.8 kcal/mol   barrier 56.0 ± 0.8 kcal/mol
  CCCC1(CSN)OC1(C)C   ΔE = 5.5 ± 0.8 kcal/mol   barrier 64.9 ± 0.8 kcal/mol
  C=C(C)C(=O)CSN.CCC   ΔE = 7.2 ± 0.8 kcal/mol   barrier 88.6 ± 0.8 kcal/mol
  C=C.C=C(C)C(C)(O)CSN   ΔE = 24.9 ± 0.8 kcal/mol   barrier 95.0 ± 2.2 kcal/mol  (loss of ethylene)
  C=CC.CCCC(=O)CSN   ΔE = 10.5 ± 0.8 kcal/mol   barrier 95.9 ± 0.8 kcal/mol  (loss of propene)

# C=NCC(C)(NC)OC
  C=N/C=C(/C)NC.CO   ΔE = 10.3 ± 0.6 kcal/mol   barrier 48.2 ± 0.7 kcal/mol  (loss of methanol)
  C/N=C(\C)OC.C=NC   ΔE = 9.2 ± 0.6 kcal/mol   barrier 52.0 ± 0.7 kcal/mol
  C=NC/C(C)=N\C.CO   ΔE = 16.4 ± 0.6 kcal/mol   barrier 53.2 ± 0.7 kcal/mol  (loss of methanol)
  C=NCC(=C)NC.CO   ΔE = 15.4 ± 0.6 kcal/mol   barrier 54.8 ± 0.7 kcal/mol  (loss of methanol)
  C=NC/C(C)=N/C.CO   ΔE = 14.5 ± 0.6 kcal/mol   barrier 55.4 ± 0.6 kcal/mol  (loss of methanol)
  C=N/C=C(/C)OC.CN   ΔE = 17.5 ± 0.7 kcal/mol   barrier 62.1 ± 0.6 kcal/mol  (loss of methylamine)
  C/N=C(/C)OC.C=NC   ΔE = 13.3 ± 0.6 kcal/mol   barrier 80.1 ± 2.1 kcal/mol
  C.C=NC/C(=N\C)OC   ΔE = 8.5 ± 0.6 kcal/mol   barrier 94.5 ± 0.6 kcal/mol  (loss of methane)